Lowest calculated barriers found (electronic energies, gas phase; reactants and products apart; closed-shell steps only; from a machine-learned potential)

Reactions of C=CC=C.FCBr
- C=CC(Br)CCF: barrier 49.4 ± 0.6 kcal/mol, reaction energy -25.5 ± 0.5 kcal/mol
- C=CC(CF)CBr: barrier 53.7 ± 0.5 kcal/mol, reaction energy -23.3 ± 0.5 kcal/mol
- C/C=C\CC(F)Br: barrier 54.9 ± 2.1 kcal/mol, reaction energy -26.0 ± 0.5 kcal/mol  (addition)
- C=C[C@@H](C)[C@@H](F)Br: barrier 55.8 ± 2.1 kcal/mol, reaction energy -25.8 ± 0.5 kcal/mol  (addition)
- C=C[C@@H](C)[C@H](F)Br: barrier 56.3 ± 2.1 kcal/mol, reaction energy -25.5 ± 0.5 kcal/mol  (addition)
- FC/C=C/CCBr: barrier 78.8 ± 0.5 kcal/mol, reaction energy -24.4 ± 0.5 kcal/mol
- C=CC(F)CCBr: barrier 82.2 ± 0.5 kcal/mol, reaction energy -26.7 ± 0.5 kcal/mol


Reactions of COC(C)(C)NO
- CC(C)=NO.CO: barrier 51.5 ± 0.5 kcal/mol, reaction energy 3.9 ± 0.5 kcal/mol  (loss of methanol)
- CC(C)=O.CNO: barrier 71.4 ± 0.5 kcal/mol, reaction energy 3.7 ± 0.5 kcal/mol  (loss of acetone)
- CNC(C)(O)OC: barrier 77.7 ± 0.5 kcal/mol, reaction energy -34.3 ± 0.5 kcal/mol
- C.CO/C(C)=N/O: barrier 95.0 ± 0.5 kcal/mol, reaction energy 2.4 ± 0.5 kcal/mol  (loss of methane)
- C.CO/C(C)=N\O: barrier 97.0 ± 0.6 kcal/mol, reaction energy 6.9 ± 0.5 kcal/mol  (loss of methane)


Reactions of C=C(OCN)SC(O)PN
- CC(=S)OCN.NPC=O: barrier 26.8 ± 0.7 kcal/mol, reaction energy -1.5 ± 0.7 kcal/mol
- C=N.CC(=O)SC(O)PN: barrier 30.6 ± 0.7 kcal/mol, reaction energy -1.0 ± 0.7 kcal/mol
- CC(=S)OCN.N/P=C\O: barrier 35.0 ± 0.7 kcal/mol, reaction energy -0.2 ± 0.7 kcal/mol
- C=C(S)OCN.N/P=C\O: barrier 48.2 ± 0.7 kcal/mol, reaction energy 18.0 ± 0.7 kcal/mol
- C=C(OCN)S/C=P/N.O: barrier 63.4 ± 0.7 kcal/mol, reaction energy 9.1 ± 0.7 kcal/mol  (loss of water)


Reactions of C=COC.Nc1ccc(CF)cc1
- CO[C@@H]1C[C@@H]2C=C(N)[C@H]1C=C2CF: barrier 36.8 ± 0.9 kcal/mol, reaction energy 2.1 ± 0.9 kcal/mol  ([4+2] cycloaddition)
- CO[C@@H](C)[C@@H]1C=C(CF)C=CC1=N: barrier 39.8 ± 0.9 kcal/mol, reaction energy 4.1 ± 0.9 kcal/mol  (addition)
- CO[C@@H]1C[C@]2(CF)C=C[C@@]1(N)C=C2: barrier 41.7 ± 0.9 kcal/mol, reaction energy 5.9 ± 0.9 kcal/mol  ([4+2] cycloaddition)


Reactions of C=C1NC[C@@H](N)O[C@@H]1C
- C=C(NCC=N)C(C)O: barrier 58.5 ± 0.6 kcal/mol, reaction energy 13.6 ± 0.6 kcal/mol
- C=C(NC)C(C)OC=N: barrier 103.5 ± 0.6 kcal/mol, reaction energy 10.5 ± 0.6 kcal/mol
- C=NC(=C)C(C)OCN: barrier 113.3 ± 0.6 kcal/mol, reaction energy 20.8 ± 0.7 kcal/mol


Reactions of Br.CC(=O)OC(=O)CS(C)=O
- CC(=O)O.CS(=O)CC(=O)Br: barrier 11.8 ± 0.8 kcal/mol, reaction energy -1.5 ± 0.8 kcal/mol
- CC(=O)Br.CS(=O)CC(=O)O: barrier 32.2 ± 0.8 kcal/mol, reaction energy -5.7 ± 0.8 kcal/mol